Computed reactions and their energies (electronic energies, gas phase; products apart; ±0.02 eV)

{
 "reactant": "C=C=NP(C)CO",
 "reactions_ev": [
  {
   "product": "C=PCO.CC#N",
   "reaction_energy": 0.48
  },
  {
   "product": "CC1=NP(C)CO1",
   "reaction_energy": -1.35
  },
  {
   "product": "C/P=C/O.CC#N",
   "reaction_energy": 0.12
  },
  {
   "product": "C/P=C\\O.CC#N",
   "reaction_energy": 0.08
  },
  {
   "product": "C=C/N=P\\C.C=O",
   "reaction_energy": 0.92,
   "type": "loss of formaldehyde"
  },
  {
   "product": "C=C/N=P/C.C=O",
   "reaction_energy": 0.91,
   "type": "loss of formaldehyde"
  },
  {
   "product": "C=C1NP(C)CO1",
   "reaction_energy": -0.78
  },
  {
   "product": "C=C=N.C=PCO",
   "reaction_energy": 1.69
  }
 ]
}